Isomers by computed energy, kJ/mol (gas phase, no zero-point energy; best shapes found)

C[C@H]1CC(CCO)=N[C@@H]1O < CCCC1(N(O)C=O)CC1 < C[C@H]1CC2(CC2)N(O)[C@@H]1O
0, 186 ± 3, 210 ± 3

C=C1C(=O)OCC1=P < O=C1OC[C@H]2P3C[C@]123 < O=C1OCC2=C1CP2 < O=C1OCC2=PCC12 < O=C=C1CPC1C=O < OC1=C2CP=C2CO1 < O=C=C1CP/C1=C/O
0, 12 ± 2, 26 ± 2, 39 ± 2, 97 ± 2, 110 ± 2, 120 ± 2

CCC1=C(Cl)SCC1 < C/C=C(/CC)C(=S)Cl < C=CC(CC)C(=S)Cl < CCC1(C(=S)Cl)CC1 < CCC1(Cl)[C]SCC1
0, 56 ± 2, 67 ± 2, 80 ± 2, 165 ± 2

CO/C(CNC=O)=N/N < CO/C=N/C/C(O)=N\N < COC1NC/C(=N\N)O1 < COC1=[NH+]CC([N-]N)O1
0, 54 ± 3, 62 ± 3, 325 ± 9

CNC(=O)OC < COC(=N)OC < COC1(N)CO1
0, 102 ± 2, 184 ± 2

C=C(C=O)C(C)O < C=CC(=C)C(O)O < C=C1[C@H](C)O[C@H]1O < C[C@@H]1O[C@H]2O[C@]21C
0, 29 ± 1, 71 ± 1, 131 ± 1